Computed reactions and their energies (gas phase, no zero-point energy; relative to separate molecules; products apart, ions in contact; closed-shell steps only)

Reactant: B.C=NCC
Product: BCCN=C.[H][H]
Reaction energy: 2.7 ± 0.3 kcal/mol

Reactant: B.C=NCC
Product: B.C/C=N/C
Reaction energy: -4.0 ± 0.3 kcal/mol

Reactant: O=C(O)C/C=N/CO
Product: C=O.N=CCC(=O)O
Reaction energy: 16.8 ± 0.6 kcal/mol

Reactant: O=C(O)C/C=N/CO
Product: O=C(O)/C=C\NCO
Reaction energy: -9.2 ± 0.6 kcal/mol

Reactant: O=C(O)C/C=N/CO
Product: O=C(O)/C=C/NCO
Reaction energy: -5.8 ± 0.6 kcal/mol

Reactant: O=C(O)C/C=N/CO
Product: O/C=N\C1CC1(O)O
Reaction energy: 28.2 ± 0.6 kcal/mol

Reactant: O=C(O)C/C=N/CO
Product: OC/N=C/C=C(O)O
Reaction energy: 10.2 ± 0.6 kcal/mol

Reactant: O=C(O)C/C=N/CO
Product: C=N/C=C/C(=O)O.O
Reaction energy: 12.4 ± 0.6 kcal/mol

Reactant: C=CCC/N=C\COC
Product: C=CCC(COC)N=C
Reaction energy: -1.8 ± 0.6 kcal/mol

Reactant: C=CCC/N=C\COC
Product: COC/C=N\[C@@H]1C[C@H]1C
Reaction energy: 3.3 ± 0.6 kcal/mol

Reactant: C=NC.[SiH4]
Product: CNC[SiH3]
Reaction energy: -22.6 ± 0.3 kcal/mol

Reactant: C=NC.[SiH4]
Product: CN(C)[SiH3]
Reaction energy: -36.4 ± 0.3 kcal/mol

Reactant: C=NC.[SiH4]
Product: [CH]N(C)[SiH3].[H][H]
Reaction energy: 33.1 ± 0.3 kcal/mol

Reactant: C=NC.[SiH4]
Product: C=[N+]([CH2-])[SiH3].[H][H]
Reaction energy: 28.5 ± 0.3 kcal/mol

Reactant: C=NC.[SiH4]
Product: C.C=N[SiH3]
Reaction energy: -23.0 ± 0.3 kcal/mol

Reactant: COC#CSC(F)=C=S
Product: COC1=C2SC(F)=C2S1
Reaction energy: -1.5 ± 0.6 kcal/mol

Reactant: COC#CSC(F)=C=S
Product: CC(=C=O)SC(F)=C=S
Reaction energy: -44.1 ± 0.6 kcal/mol

Reactant: COC#CSC(F)=C=S
Product: C=[O+]C#CS/C(F)=C\[S-]
Reaction energy: 40.0 ± 2.1 kcal/mol

Reactant: C/N=C\Br.c1cc[nH]c1
Product: C/N=C/C1C=CC=[NH+]1.[Br-]
Reaction energy: 2.5 ± 0.7 kcal/mol

Reactant: C/N=C\Br.c1cc[nH]c1
Product: CN1[C@@H]2C=C[C@@H](N2)[C@H]1Br
Reaction energy: 6.2 ± 0.6 kcal/mol

Reactant: C/N=C\Br.c1cc[nH]c1
Product: Br.C/N=C\n1cccc1
Reaction energy: 0.8 ± 0.7 kcal/mol

Reactant: C=NNC(=N)CS
Product: C#N.N=C(N)CS
Reaction energy: -14.8 ± 0.5 kcal/mol

Reactant: C=NNC(=N)CS
Product: S/C=C1\NCNN1
Reaction energy: 2.8 ± 0.5 kcal/mol

Reactant: C=NNC(=N)CS
Product: C=NN=C=N.CS
Reaction energy: 28.6 ± 0.5 kcal/mol

Reactant: C/N=C\c1ccc(OC)cc1
Product: C=N/C=C1/C=CC(OC)=CC1
Reaction energy: 24.5 ± 0.8 kcal/mol